Calculated relative energies of isomers, kcal/mol (electronic energies, gas phase; best shapes found; from a machine-learned potential, ±0.6 kcal/mol)

isomer,energy
CC1=NC(C)(N)OC1,0
CC(=N)/N=C(/C)CO,10
C/C(C=O)=N/C(C)N,18
CC1=NC(C)NOC1,43
C/C=N/C(C)=C\ON,62

isomer,energy
C[C@@]1(F)S[C@@]1(Cl)CCl,0
CC(F)(S)/C(Cl)=C/Cl,2
C[C@@]1(S)[C@H](Cl)[C@]1(F)Cl,16

isomer,energy
F[C@@H]1CCCN[C@@H]1Cl,0
FC1(Cl)CCCNC1,1
C=NCC(F)(Cl)CC,18
C=NCCCC(F)Cl,22
[CH2-][NH+]1CCCC1(F)Cl,75

isomer,energy
C=[N+](C)Cc1ccc(C(F)(F)F)cc1,0
CN1CC2=C[CH+]C(C(F)(F)F)=CC2C1,35
C[N+]12CC3=CC(C1)C(C(F)(F)F)=CC32,70

isomer,energy
N=C1C=NCC1,0
C=C/N=C\N=C,25
C#CN/C=N/C,39
C=NC1NC1=C,48
C=[NH+]C1[N-]C1=C,80

isomer,energy
O=C1COCOC1Br,0
OC1=C(Br)OCOC1,10
O/C(Br)=C1\COCO1,14